[3+2] cycloaddition, calculated barrier and reaction energy (gas phase, no zero-point energy; relative to separate molecules; closed-shell steps only; ±0.7 kcal/mol)

(barrier, reaction energy; kcal/mol)
C=[O+][O-].O=C=CCCF>>FCC/C=C1\OCOO1  -3  -54
C=[N+](C)[O-].CC(N)=C=O>>C/C(N)=C1/OCN(C)O1  3  -28
C=[N+](C)[O-].CC(=C=O)P(C)C>>C/C(=C1/OCN(C)O1)P(C)C  9  -18
C#[N+][O-].C=CCC=C=O>>O=C=CCC1CC=NO1  11  -48
C=[N+]=[N-].CC(=C=O)CF>>C/C(CF)=C1\N=NCO1  19  -29
C=CC(=C)OC.CC(S)=C=O>>C=CC1(OC)CC([O-])=C(C)[SH+]1  19  4
N#CCC=C=O.[N-]=[N+]=N>>N#CCC1N=NNC1=O  24  -41
C=[N+]=[N-].CC(=O)CCC=C=O>>CC(=O)CCC1CN=NC1=O  28  -42
CC=C=O.CN=[N+]=[N-]>>CC1C(=O)N=NN1C  31  -37
CC(=C=O)Cc1ccccc1.O=[N+]([O-])O>>CC(=C=O)CC1=CC=C[C@@H]2ON(O)O[C@H]12  45  23